Isomers, calculated energies in eV (gas phase, electronic energies; best shapes found)

isomer,energy
NC(=O)CCC(O)CO,0.00
N[C@]1(O)CC[C@H](O)CO1,0.27 ± 0.03
N=C(O)CCC(O)CO,0.58 ± 0.03

isomer,energy
C=CC(=O)CN,0.00
C=C/C(O)=C\N,0.37 ± 0.02
C/C=C(/[O-])C=[NH2+],0.86 ± 0.02
C=CC1(O)CN1,0.94 ± 0.02
C=C=C(O)CN,1.07 ± 0.02
[O-]C1=CC[NH2+]C1,1.30 ± 0.02

isomer,energy
C/N=C(/SC=O)C(=O)/C=C\N,0.00
C/N=C1/SCO/C(=C/N)C1=O,0.39 ± 0.03
CN[C@]12N=C[C@H](OCS1)C2=O,0.55 ± 0.03
C/N=C(SC=O)\C(O)=C/C=N,0.65 ± 0.03
C=NC1=C(O)C(C=N)OCS1,0.84 ± 0.03
C/N=C1/SCOC(C=N)C1=O,0.85 ± 0.03
C=N[C@]12O[C@H]1[C@H](C=N)OCS2,1.69 ± 0.03
C=NC(=C=O)SCOCC=N,1.80 ± 0.03

isomer,energy
CS(=O)CC(=O)/C=C/CF,0.00
CS(=O)C1C(=O)CC1CF,0.10 ± 0.03
C[S+](O)/C=C([O-])\C=C\CF,0.84 ± 0.03
[CH2-][S+]1CC(=O)CC(CF)O1,0.89 ± 0.03
CS(=O)CC(O)=C=CCF,1.05 ± 0.03
[CH2-][S+](O)CC(=O)/C=C/CF,1.34 ± 0.03
[CH2-][S+]1CC(O)(/C=C/CF)O1,1.42 ± 0.03
[CH2-][S+](C)OC(C=C=O)CF,1.77 ± 0.03

isomer,energy
C#CC(=N)CCCl,0.00
N=CC#CCCCl,0.06 ± 0.02
NC=C=C=CCCl,0.41 ± 0.02
ClCCC1=C2[CH-][NH+]21,4.10 ± 0.02

isomer,energy
CC1CSCN(C)C1=O,0.00
CC1(C)CSCN=C1O,0.09 ± 0.03
CC1=C(O)N(C)CSC1,0.84 ± 0.03
C/N=C(O)/C(C)=C\SC,1.02 ± 0.03
C=C(C)C(O)N(C)C=S,1.03 ± 0.03
CC1=C([O-])[NH+](C)CSC1,1.73 ± 0.03
C=C(C)/C(O)=[N+](/C)C[S-],2.31 ± 0.03

isomer,energy
CC(=O)NCC(O)(C#N)c1ccccc1,0.00
C[C@]1(O)NC[C@@](C#N)(c2ccccc2)O1,0.52 ± 0.05
CC(=O)N1CC(O)(c2ccccc2)C1=N,0.74 ± 0.05

isomer,energy
NC1COCC(S)=CN1,0.00
C=C(S)COCC(=N)N,0.04 ± 0.03
NC1COCC(=S)CN1,0.08 ± 0.03
C=C(N)NCC(=S)CO,0.09 ± 0.03
NC1COC=C(S)CN1,0.17 ± 0.03
N=CCOCC(=S)CN,0.70 ± 0.03
N/C=C/OCC(=S)CN,0.75 ± 0.03

isomer,energy
CN(C)/C=C/C(=O)C[SiH3],0.00
CN(C)/C=C/C(O)=C/[SiH3],0.46 ± 0.03
CN1CC1/C=C(\O)C[SiH3],1.14 ± 0.03
CN(C)C=C=C(O)C[SiH3],1.39 ± 0.03
C[N+](C)=C/C=C(/O)C[SiH2-],1.92 ± 0.03

isomer,energy
CC1CN(C#N)C1=O,0.00
CC(C=O)/C=N/C#N,0.45 ± 0.02
CC(=C=O)CNC#N,0.60 ± 0.02
CC1CN=C=NC1=O,0.90 ± 0.02
CC1=C(O)N(C#N)C1,1.23 ± 0.02